Calculated reactions (electronic energies, gas phase; relative to separate molecules; from a machine-learned potential)

Reactions of C1NOO1.C[SiH2]SBO

| product | barrier (kcal/mol) |
|---|---|
| C[SiH2][S-].O=[NH+]COBO | 2.2 ± 0.6 |

Reactions of NCC(O)CCl.OC(O)=CCP

| product | barrier (kcal/mol) |
|---|---|
| NCC(O)CCl.O=C(O)CCP | 10.7 ± 0.8 |

Reactions of C=C1C=C(C#N)C1

| product | barrier (kcal/mol) |
|---|---|
| C=C=CC(=C)C#N | 41.0 ± 0.5 |
| N#CC1=C[C@H]2C[C@@H]12 | 82.1 ± 2.1 |
| CC1=CC(C#N)=C1 | 86.5 ± 0.5 |
| [C-]#[N+]CC12C=C1C2 | 90.7 ± 0.5 |
| C#C/C=C(\C)C#N | 106.6 ± 0.5 |
| C#CCC(=C)C#N | 110.6 ± 0.5 |

Reactions of C/C(=C/CF)C(N)(O)Br

| product | barrier (kcal/mol) |
|---|---|
| Br.C/C(=C/CF)C(N)=O | 6.7 ± 0.6 |
| Br.CC(/C=C\F)=C(/N)O | 25.0 ± 0.6 |
| C/C(=C/CF)C(=N)Br.O | 61.6 ± 0.6 |

Reactions of C=COC(O)(C#CC)NC

| product | barrier (kcal/mol) |
|---|---|
| CC#C/C(O)=N/C.CC=O | 27.3 ± 0.7 |
| C=COC(=O)C#CC.CN | 36.5 ± 0.7 |
| C=C=O.CC=C=C(O)NC | 40.0 ± 0.7 |
| C#CC.C=COC(=O)NC | 49.5 ± 0.7 |

Reactions of C1=NS1.N/[NH+]=C(\[O-])[C]Cl

| product | barrier (kcal/mol) |
|---|---|
| NNC(=O)[C@]1(Cl)[C@@H]2SN21 | -5.3 ± 0.6 |